Loss of bromide, calculated (gas phase, electronic energies; relative to separate molecules; products in contact; closed-shell steps only)

(barrier, reaction energy; kJ/mol)
C[C@@H](Br)[C@H]1C=NC(C)(C)NN1 | C/C=C1\C=NC(C)(C)[NH2+]N1.[Br-] | 255 ± 3 | +37 ± 3
CO[C@@](C)(Br)[C@H](N)CN | C[NH2+]C(CN)C(C)=O.[Br-] | 256 ± 3 | -46 ± 3
CC1=C(N)NC(P)(Br)C1 | CC1CC(=P)[NH+]=C1N.[Br-] | 158 ± 3 | -74 ± 3
C[SiH2]C(=O)Br.NOOCC=O | C[SiH2]C(=O)OCC=O.[Br-].[NH2+]=O | 24 ± 4 | -100 ± 9